Calculated reactions (gas phase, no zero-point energy; closed-shell steps only; machine-learned potential, ±0.9 kJ/mol)

From CC(O)OO
  CC=O.OO   activation energy 205 kJ/mol
  C=CO.OO   activation energy 275 kJ/mol
  C=COO.O   activation energy 340 kJ/mol
  C.O=COO   activation energy 351 kJ/mol